Lowest calculated barriers found (electronic energies, gas phase; reactants and products apart; closed-shell steps only)

{
 "reactant": "C=[N+](C)[O-].COC(=O)CS(C)=O",
 "reactions_kcal_mol": [
  {
   "product": "C=NC.COC(=O)CS(C)(=O)=O",
   "barrier": 77.8,
   "reaction_energy": -44.7,
   "error": 2.2,
   "type": "substitution at oxygen"
  }
 ]
}


{
 "reactant": "C=[N+](C)[O-].CC(=O)OCCC#N",
 "reactions_kcal_mol": [
  {
   "product": "C=[N+]([CH2-])OC(C)=O.N#CCCO",
   "barrier": 54.4,
   "reaction_energy": 40.3,
   "error": 0.8
  }
 ]
}


{
 "reactant": "C=[N+](C)[O-].CC(=O)OCOC(C)=O",
 "reactions_kcal_mol": [
  {
   "product": "C=[N+]([O-])COC(C)OCOC(C)=O",
   "barrier": 60.2,
   "reaction_energy": 8.9,
   "error": 0.9,
   "type": "addition"
  }
 ]
}


{
 "reactant": "C=[N+](C)[O-].COC(=O)CCl",
 "reactions_kcal_mol": [
  {
   "product": "C=[N+]([O-])COC(CCl)OC",
   "barrier": 56.0,
   "reaction_energy": 10.2,
   "error": 0.8,
   "type": "addition"
  },
  {
   "product": "C=NC.COOC(=O)CCl",
   "barrier": 64.2,
   "reaction_energy": 31.2,
   "error": 0.7
  },
  {
   "product": "COC(=O)ON(C)CCCl",
   "barrier": 65.6,
   "reaction_energy": -25.8,
   "error": 0.7
  }
 ]
}


{
 "reactant": "C=[N+](C)[O-].COC(=O)CC=O",
 "reactions_kcal_mol": [
  {
   "product": "CO/C(=C/C=O)OCN(C)O",
   "barrier": 21.1,
   "reaction_energy": 8.3,
   "error": 0.8,
   "type": "addition"
  },
  {
   "product": "C=NOC(CC=O)(OC)OC",
   "barrier": 71.8,
   "reaction_energy": 1.5,
   "error": 0.8
  },
  {
   "product": "C=NOC(=O)CC=O.COC",
   "barrier": 87.4,
   "reaction_energy": 6.7,
   "error": 0.8
  }
 ]
}


{
 "reactant": "C=[N+](C)[O-].COC(C)=O",
 "reactions_kcal_mol": [
  {
   "product": "C=[N+]([CH2-])OC(C)=O.CO",
   "barrier": 52.8,
   "reaction_energy": 42.1,
   "error": 0.6
  },
  {
   "product": "COC(C)(O)/C=[N+](/C)[O-]",
   "barrier": 67.9,
   "reaction_energy": -1.6,
   "error": 0.7,
   "type": "addition"
  }
 ]
}


{
 "reactant": "C=[N+](C)[O-].COC(=O)Cc1ccccc1",
 "reactions_kcal_mol": [
  {
   "product": "COC(=O)C[C@]12C=CC=C[C@H]1CN(C)O2",
   "barrier": 26.6,
   "reaction_energy": -0.4,
   "error": 1.1,
   "type": "cycloaddition"
  }
 ]
}


{
 "reactant": "C=[N+](C)[O-].COC(=O)CC(F)F",
 "reactions_kcal_mol": [
  {
   "product": "C=NC.COC1(CC(F)F)OO1",
   "barrier": 55.1,
   "reaction_energy": 47.1,
   "error": 0.8
  },
  {
   "product": "CON(C)COC(=O)CC(F)F",
   "barrier": 66.4,
   "reaction_energy": -15.2,
   "error": 0.8
  },
  {
   "product": "C=NOC(=O)CC(F)F.COC",
   "barrier": 90.2,
   "reaction_energy": 6.8,
   "error": 0.9
  },
  {
   "product": "C=NOC(F)CC(=O)OC.CF",
   "barrier": 103.4,
   "reaction_energy": -1.4,
   "error": 2.2
  }
 ]
}


{
 "reactant": "CC(=O)OCc1ccc(Cl)cc1.O=[O+][O-]",
 "reactions_kcal_mol": [
  {
   "product": "CC(=O)OCC1=CC=C(Cl)[C@H]2OOO[C@@H]12",
   "barrier": 14.0,
   "reaction_energy": -22.6,
   "error": 1.1,
   "type": "cycloaddition"
  },
  {
   "product": "CC(=O)OC[C@]12C=CC(Cl)=C[C@H]1OOO2",
   "barrier": 14.7,
   "reaction_energy": -23.2,
   "error": 1.1,
   "type": "cycloaddition"
  },
  {
   "product": "CC(=O)OCc1ccc(Cl)c(OOO)c1",
   "barrier": 36.5,
   "reaction_energy": -43.6,
   "error": 2.3,
   "type": "addition"
  }
 ]
}


{
 "reactant": "COC(=O)COC(C)=O.O=[O+][O-]",
 "reactions_kcal_mol": [
  {
   "product": "CC(=O)OCC(=O)OCOOO",
   "barrier": 27.1,
   "reaction_energy": -48.7,
   "error": 2.1,
   "type": "addition"
  },
  {
   "product": "COC(=O)C(OOO)OC(C)=O",
   "barrier": 27.3,
   "reaction_energy": -45.1,
   "error": 2.1,
   "type": "addition"
  },
  {
   "product": "COC(=O)COC(=O)COOO",
   "barrier": 29.9,
   "reaction_energy": -40.5,
   "error": 2.1,
   "type": "addition"
  }
 ]
}


{
 "reactant": "CC(=O)OCc1cccs1.O=[O+][O-]",
 "reactions_kcal_mol": [
  {
   "product": "CC(=O)OCC1=C[C@H]2OOO[C@H]2S1",
   "barrier": 8.9,
   "reaction_energy": -37.7,
   "error": 0.9,
   "type": "[3+2] cycloaddition"
  },
  {
   "product": "CC(=O)OCc1cc(OOO)cs1",
   "barrier": 37.6,
   "reaction_energy": -42.2,
   "error": 2.2,
   "type": "addition"
  }
 ]
}


{
 "reactant": "COC(=O)CF.O=[O+][O-]",
 "reactions_kcal_mol": [
  {
   "product": "COC(=O)C(F)OOO",
   "barrier": 27.2,
   "reaction_energy": -47.3,
   "error": 2.1,
   "type": "addition"
  }
 ]
}